Addition, calculated (electronic energies, gas phase; relative to separate molecules; closed-shell steps only; machine-learned potential, ±0.8 kcal/mol)

barrier, reaction energy in kcal/mol
CC1=CCC1Cl.FOC1CC=N1 | CC1=C(Cl)C[C@H]1[C@H]1C[C@@H](OF)N1 | 29.7 | -30.1
CP1CCC1=O.NC(=S)C12CC1=N2 | CP1CC[C@]1(O)SC(=N)[C@@]12CC1=N2 | 38.8 | 7.4
BrC1=CCN1.FC1CC=NO1 | F[C@H]1CCN([C@@H]2CN=C2Br)O1 | 40.7 | -17.5
C=C(S)C(C)=N.CC(P)(Cl)CN | CC(=N)[C@H](S)CNC[C@@](C)(P)Cl | 51.4 | -12.5
C=C(CC)SC.NSON=C=O | CCC(CNSON=C=O)SC | 71.5 | -16.8
C/C=C(\Cl)SC.C1=COCO1 | C/C=C(\Cl)SCC1COCO1 | 91.2 | -26.5